Computed reactions and their energies (electronic energies, gas phase; closed-shell steps only; ±0.03 eV)

From C=C1C=NO[C@@H](N)[C@H]1O
→ C=C(/C=N\O)C(O)C=N: ΔE 0.53 eV
→ C=C(CN=O)C(O)C=N: ΔE 1.30 eV
→ C=C1[C]NO[C@@H](N)[C@H]1O: ΔE 1.48 eV  ([1,2] hydrogen shift)
→ O[C@H]1C2=CNO[C@H]1NC2: ΔE 1.77 eV